Calculated reactions, lowest barriers found (electronic energies, gas phase; products apart; machine-learned potential, ±2 kJ/mol)

Reactions of OC(S)COC#CS
1. O[C@H]1CO[C@@H]([C]S)S1; barrier 128 kJ/mol, ΔE 11 kJ/mol
2. O[C@H]1CO[C@H]([C]S)S1; barrier 135 kJ/mol, ΔE 21 kJ/mol
3. O[C@H]1CO[C][C@@H](S)S1; barrier 179 kJ/mol, ΔE 26 kJ/mol
4. O.S=CCOC#CS; barrier 180 kJ/mol, ΔE 64 kJ/mol  (loss of water)
5. OC(S)COC1=CS1; barrier 185 kJ/mol, ΔE 40 kJ/mol
6. O=CCOC#CS.S; barrier 217 kJ/mol, ΔE 62 kJ/mol  (loss of hydrogen sulfide)
7. S/C=C1\OCC(S)O1; barrier 218 kJ/mol, ΔE -157 kJ/mol